Calculated reactions, lowest barriers found (gas phase, electronic energies; relative to separate molecules; ±3 kJ/mol)

Start: C=CCN=C=S.O=CO

| product | barrier (kJ/mol) | reaction energy (kJ/mol) | kind |
|---|---|---|---|
| O=COCCCN=C=S | 164 | -66 | addition |
| OC(O)C/C=C/N=C=S | 167 | -25 | addition |
| CC(CN=C=S)OC=O | 209 | -80 | addition |
| C=C/C=N/C(=S)C(O)O | 225 | 40 | addition |
| C=C/C=N\C(=S)C(O)O | 226 | 41 | addition |